Lowest calculated barriers found (gas phase, no zero-point energy; reactants and products apart; closed-shell steps only)

Reactant: C=CC(O)(CNC)C(C)=O
Product: C=C[C@@]1(CNC)O[C@@]1(C)O
Barrier: 50 ± 1 kcal/mol
Reaction energy: 17 ± 1 kcal/mol

Reactant: C=CC(O)(CNC)C(C)=O
Product: C/C=C(\O)CNC.C=C=O
Barrier: 68 ± 1 kcal/mol
Reaction energy: 23 ± 1 kcal/mol

Reactant: C=CC(O)(CNC)C(C)=O
Product: CNC[C@@]1(C(C)=O)O[C@@H]1C
Barrier: 75 ± 1 kcal/mol
Reaction energy: 10 ± 1 kcal/mol

Reactant: C=CC(O)(CNC)C(C)=O
Product: C=CC(O)(CNC)C(=C)O
Barrier: 75 ± 1 kcal/mol
Reaction energy: 10 ± 1 kcal/mol

Reactant: C=CC(O)(CNC)C(C)=O
Product: C=C1OCCC1(O)CNC
Barrier: 78 ± 2 kcal/mol
Reaction energy: 3 ± 1 kcal/mol

Reactant: C=CC(O)(CNC)C(C)=O
Product: C=C.CNCC(=O)C(C)=O
Barrier: 92 ± 1 kcal/mol
Reaction energy: 19 ± 1 kcal/mol

Reactant: C=CC(O)(CNC)C(C)=O
Product: C=CC(=O)C(C)=O.CNC
Barrier: 92 ± 1 kcal/mol
Reaction energy: 17 ± 1 kcal/mol

* * *

Reactant: CC(=N)CO.CC(N)CO
Product: C[C@@H](N)CO[C@@](C)(N)CO
Barrier: 45 ± 1 kcal/mol
Reaction energy: -10 ± 1 kcal/mol

* * *

Reactant: COC[C@@H](C)/C=C/[C@H](C)S
Product: COCC(C)C/C=C(/C)S
Barrier: 59 ± 1 kcal/mol
Reaction energy: -3 ± 1 kcal/mol

Reactant: COC[C@@H](C)/C=C/[C@H](C)S
Product: C/C=C/[C@H](C)[C@H](C)S.C=O
Barrier: 86 ± 1 kcal/mol
Reaction energy: 10 ± 1 kcal/mol